Calculated relative energies of isomers, kJ/mol (gas phase, no zero-point energy; best shapes found; ±2 kJ/mol)

isomer,energy
C/C=C/[C@H]1[C@@H](C)C1(C)C,0
CC=C=CC(C)C(C)C,28
C#CC(C)C(C)(C)CC,35

isomer,energy
C=NPC(=C=O)CN,0
CN1NCC(C=O)=P1,6
CN1NCC(=C=O)P1,38
C=NN(C)PC=C=O,58
C=NNCC(=P)C=O,95
CN1[NH2+]CC([C-]=O)=P1,209
CN1NCC2=C(O)P21,215

isomer,energy
CC1=C(Cl)C(N)CCB1O,0
CCB(O)/C(C)=C(/Cl)C=N,79
C/C(=C\Cl)B(O)CCC=N,86

isomer,energy
C=NN1CC=CC1=O,0
C/C=C\C=N/N=C=O,41
C=CC1C=NN=C1O,48
C=CC1CN=NC1=O,53
O=C1C2C=NN1CC2,59
O=C=NN1CC=CC1,61
C1=C2CN=NC2OC1,114

isomer,energy
PN=C=CS,0
S/C=C1/NP1,25
S/C=C1/[NH2+][P-]1,83

isomer,energy
C=CC(=C)C(=C)N=N,0
C=C(N=N)C1=CCC1,26
[NH-][N+]#CCC1=CCC1,101

isomer,energy
C[C@H]1SCOC[C@]1(C)N,0
CCC(C)(N)COC=S,24
CCSCOCC(C)=N,64
C=C(N)COCSCC,69
C=CC(C)(N)COCS,90
C[C@H]1SCO[CH-][C@]1(C)[NH3+],289

isomer,energy
C=C(CC)/C(Br)=C/CF,0
C=C(CC)/C(Br)=C\CF,3
C=C(CC)[C@]1(Br)C[C@@H]1F,40

isomer,energy
CN1C[C@H](CS)O[C@H]1N,0
CN(C=N)CC(O)CS,10
CN1CNOC(CS)C1,183
C=NOC(CS)CNC,198
CN(/C=C/CS)CNO,205
CN1CC(CS)[NH+]([O-])C1,236
C[NH+]1CNO[C-](CS)C1,443

isomer,energy
NN1CCOCC1=O,0
NN1CCC1(O)C=O,98
NN1CCOC=C1O,101
[NH-][N+]1=C(O)COCC1,131